Computed activation energies (gas phase, electronic energies; closed-shell steps only; machine-learned potential)

From CCNC=C=CC(C)O
- CC/N=C/C=C/C(C)O: Ea = 46.6 ± 0.7 kcal/mol  ([1,3] hydrogen shift)
- C=C.CC(O)/C=C\C=N: Ea = 53.7 ± 0.6 kcal/mol  (loss of ethylene)
- C=C.CC(O)C=C=CN: Ea = 77.6 ± 0.6 kcal/mol  (loss of ethylene)
- CCNC1=CCC(C)O1: Ea = 84.5 ± 0.6 kcal/mol
From NCC1OC=CSP1O
- N/C=C\P(O)SCC=O: Ea = 41.3 ± 0.7 kcal/mol
- NCC1OC2C[S+]2P1[O-]: Ea = 42.6 ± 0.7 kcal/mol
- NC/C=[P+](\[O-])S/C=C\O: Ea = 50.9 ± 2.1 kcal/mol
- NC/C(O/C=C\S)=P\O: Ea = 72.5 ± 0.6 kcal/mol
From C/N=C/CC(N)=O
- C/N=C/CC(=N)O: Ea = 46.0 ± 0.5 kcal/mol  ([1,3] hydrogen shift)
- CN/C=C\C(N)=O: Ea = 57.6 ± 0.5 kcal/mol  ([1,3] hydrogen shift)
- CN/C=C/C(N)=O: Ea = 58.1 ± 0.5 kcal/mol  ([1,3] hydrogen shift)
- C/C=N/C.N=C=O: Ea = 84.5 ± 0.5 kcal/mol  (loss of isocyanic acid)
From C=CCC/C(=N/C)c1ccc(Cl)cc1
- CNC1(c2ccc(Cl)cc2)CC=CC1: Ea = 48.1 ± 2.2 kcal/mol
From C=C(CP)CCC
- CCCC1(C)CP1: Ea = 55.9 ± 0.5 kcal/mol
From C/N=C(\CCCl)C(N)=O
- C/N=C(\CCCl)C(=N)O: Ea = 49.5 ± 0.6 kcal/mol  ([1,3] hydrogen shift)
- C=C/C(=N\C)C(N)=O.Cl: Ea = 60.5 ± 0.6 kcal/mol  (loss of hydrogen chloride)
- C=NC(=C)C(N)=O.CCl: Ea = 80.1 ± 0.6 kcal/mol  (loss of chloromethane)